Calculated start, saddle point and product (gas phase, electronic energies; from a machine-learned potential, ±0.03 eV)

CCC1=NC(N)C1=N → CCC(=C=N)/N=C/N (ring opening)

Start (Å)
C 1.5 1.7 0.8
C 1.8 0.2 0.6
C 0.6 -0.4 0.0
N 0.4 -1.1 -1.0
C -1.0 -1.4 -0.8
N -2.0 -1.0 -1.8
C -0.9 -0.5 0.4
N -1.6 0.1 1.3
H 0.6 1.9 1.4
H 2.4 2.2 1.4
H 1.4 2.2 -0.1
H 2.0 -0.3 1.6
H 2.6 0.0 -0.1
H -1.2 -2.5 -0.5
H -2.0 -1.6 -2.5
H -1.8 -0.1 -2.1
H -2.6 -0.2 1.2

Saddle point (Å), 1.24 eV above the start
C 1.6 1.7 1.0
C 1.7 0.2 0.7
C 0.4 -0.2 0.1
N 0.2 -0.6 -1.2
C -0.9 -1.4 -1.2
N -1.8 -1.2 -2.2
C -0.9 -0.3 0.7
N -1.7 0.4 1.3
H 0.8 1.9 1.6
H 2.6 2.0 1.5
H 1.6 2.2 0.1
H 1.8 -0.4 1.7
H 2.5 -0.1 0.1
H -1.0 -2.3 -0.6
H -2.3 -2.0 -2.6
H -1.7 -0.5 -2.8
H -2.6 -0.0 1.5

Product (Å), 0.10 eV from the start
C 1.8 1.6 0.6
C 1.4 0.2 0.9
C -0.0 -0.1 0.5
N -0.2 -0.1 -0.9
C -1.1 -0.9 -1.4
N -1.5 -0.9 -2.7
C -1.0 -0.4 1.4
N -1.9 -0.3 2.2
H 1.2 2.3 1.1
H 2.8 1.8 0.9
H 1.7 1.8 -0.5
H 1.5 0.0 2.0
H 2.1 -0.5 0.5
H -1.6 -1.7 -0.8
H -1.8 -1.7 -3.1
H -0.9 -0.3 -3.3
H -2.2 -1.3 2.5

Changing bonds at start, saddle and product (Å; atoms numbered as listed): C5–C7 1.53, 2.11, 2.81


C=C(O)[C@]1(C)C[C@@H](N)O1 → C=C(O)C(C)=O.C=CN (retro-[2+2] cycloaddition)

Start (Å)
C 0.5 0.4 -2.3
C 0.8 -0.3 -1.3
O 1.5 -1.5 -1.3
C 0.4 -0.0 0.2
C 1.7 0.2 1.0
C -0.7 -0.9 0.7
C -1.6 0.3 0.5
N -2.4 0.7 1.5
O -0.4 1.1 0.2
H -0.0 1.4 -2.2
H 0.8 0.2 -3.3
H 1.7 -1.7 -2.2
H 2.2 1.0 0.7
H 1.4 0.3 2.1
H 2.3 -0.7 1.0
H -0.9 -1.8 0.1
H -0.6 -1.2 1.7
H -2.2 0.3 -0.4
H -3.0 1.5 1.3
H -1.9 0.8 2.4

Saddle point (Å), 1.76 eV above the start
C 0.4 0.7 -2.2
C 0.7 -0.1 -1.2
O 1.2 -1.4 -1.4
C 0.5 0.3 0.3
C 1.8 0.0 1.1
C -0.6 -0.9 0.8
C -1.8 -0.2 0.4
N -2.5 0.5 1.2
O -0.1 1.5 0.5
H 0.1 1.7 -1.9
H 0.6 0.5 -3.2
H 1.4 -1.5 -2.3
H 2.5 0.8 0.7
H 1.6 0.3 2.1
H 2.2 -1.0 0.9
H -0.4 -1.8 0.4
H -0.5 -0.9 1.9
H -2.0 -0.2 -0.7
H -3.2 1.1 0.8
H -2.2 0.6 2.2

Product (Å), 0.20 eV from the start
C 0.2 1.4 -1.7
C 0.9 0.7 -1.0
O 1.8 -0.3 -1.4
C 0.9 0.8 0.5
C 1.9 -0.0 1.3
C -1.2 -1.7 1.0
C -2.0 -1.1 0.2
N -2.5 0.2 0.3
O 0.1 1.5 1.1
H -0.4 2.2 -1.3
H 0.2 1.4 -2.8
H 1.8 -0.3 -2.4
H 2.9 0.2 1.0
H 1.8 0.2 2.3
H 1.8 -1.1 1.1
H -0.9 -2.7 0.9
H -0.8 -1.1 1.9
H -2.4 -1.6 -0.7
H -2.8 0.6 -0.6
H -2.0 0.8 0.8

Bond lengths, start to saddle to product (Å; atoms in order): C4–C6 1.54, 1.67, 3.27; C7–O9 1.47, 2.37, 3.50